Calculated reactions, lowest barriers found (electronic energies, gas phase; products apart; closed-shell steps only)

Reactions of C[C@H](O)[C@@H](O)S(C)(=O)=O
  CC1OS(C)(=O)(O)C1O   activation energy 230 ± 3 kJ/mol; ΔE 208 ± 3 kJ/mol
  CC(O)C(O)=S(C)(=O)O   activation energy 291 ± 3 kJ/mol; ΔE 237 ± 3 kJ/mol  ([1,3] hydrogen shift)
  C=S(=O)(O)C(O)C(C)O   activation energy 296 ± 3 kJ/mol; ΔE 201 ± 3 kJ/mol  ([1,3] hydrogen shift)
  C/C(O)=C\S(C)(=O)=O.O   activation energy 365 ± 3 kJ/mol; ΔE 57 ± 3 kJ/mol  (loss of water)

Reactions of NCC(O)CO
  N/C=C/CO.O   activation energy 306 ± 2 kJ/mol; ΔE 50 ± 2 kJ/mol  (loss of water)
  [NH3+]C[C-](O)CO   activation energy 308 ± 2 kJ/mol; ΔE 295 ± 2 kJ/mol  ([1,3] hydrogen shift)
  NC/C=C/O.O   activation energy 320 ± 2 kJ/mol; ΔE 57 ± 2 kJ/mol  (loss of water)
  C=C(O)CN.O   activation energy 321 ± 2 kJ/mol; ΔE 34 ± 2 kJ/mol  (loss of water)
  CO.NCC=O   activation energy 370 ± 2 kJ/mol; ΔE 83 ± 2 kJ/mol  (loss of methanol)
  NCC(=O)CO.[H][H]   activation energy 378 ± 2 kJ/mol; ΔE 96 ± 2 kJ/mol  (loss of hydrogen)
  C=O.NCCO   activation energy 423 ± 2 kJ/mol; ΔE 96 ± 2 kJ/mol  (loss of formaldehyde)

Reactions of OCC(O)CF
  C=C(O)CO.F   activation energy 294 ± 2 kJ/mol; ΔE 39 ± 2 kJ/mol  (loss of hydrogen fluoride)
  F.O=CCCO   activation energy 309 ± 2 kJ/mol; ΔE 11 ± 2 kJ/mol  (loss of hydrogen fluoride)
  C=C(O)CF.O   activation energy 315 ± 2 kJ/mol; ΔE 45 ± 2 kJ/mol  (loss of water)
  FCC1CO1.O   activation energy 319 ± 2 kJ/mol; ΔE 115 ± 2 kJ/mol  (loss of water)
  O.OC/C=C/F   activation energy 324 ± 2 kJ/mol; ΔE 68 ± 2 kJ/mol  (loss of water)
  O.OC/C=C\F   activation energy 324 ± 2 kJ/mol; ΔE 69 ± 2 kJ/mol  (loss of water)
  O.O/C=C/CF   activation energy 325 ± 2 kJ/mol; ΔE 50 ± 2 kJ/mol  (loss of water)
  O=CC(O)CF.[H][H]   activation energy 396 ± 2 kJ/mol; ΔE 113 ± 2 kJ/mol  (loss of hydrogen)
  CO.O=CCF   activation energy 398 ± 2 kJ/mol; ΔE 93 ± 2 kJ/mol  (loss of methanol)
  C=O.OCCF   activation energy 436 ± 2 kJ/mol; ΔE 95 ± 2 kJ/mol  (loss of formaldehyde)
  CF.O=CCO   activation energy 449 ± 2 kJ/mol; ΔE 74 ± 2 kJ/mol  (loss of fluoromethane)

Reactions of C[C@H](O)[C@@H](O)OC(F)(F)F
  CC(O)C=O.OC(F)(F)F   activation energy 188 ± 3 kJ/mol; ΔE 47 ± 3 kJ/mol
  C/C(O)=C/O.OC(F)(F)F   activation energy 213 ± 3 kJ/mol; ΔE 70 ± 3 kJ/mol
  C=CC(O)OC(F)(F)F.O   activation energy 312 ± 3 kJ/mol; ΔE 77 ± 3 kJ/mol  (loss of water)
  C/C=C(/O)OC(F)(F)F.O   activation energy 330 ± 3 kJ/mol; ΔE 77 ± 3 kJ/mol  (loss of water)
  C/C(O)=C\OC(F)(F)F.O   activation energy 349 ± 3 kJ/mol; ΔE 81 ± 3 kJ/mol  (loss of water)
  CC=O.O.[CH]OC(F)(F)F   activation energy 361 ± 3 kJ/mol; ΔE 404 ± 3 kJ/mol
  CCO.O=COC(F)(F)F   activation energy 414 ± 3 kJ/mol; ΔE 61 ± 3 kJ/mol  (loss of ethanol)
  CC=O.OCOC(F)(F)F   activation energy 421 ± 3 kJ/mol; ΔE 80 ± 3 kJ/mol  (loss of acetaldehyde)

Reactions of CP(C)C[C@H](O)[C@@H](O)[N+](=O)[O-]
  CP(C)CC(O)C=O.O=NO   activation energy 104 ± 3 kJ/mol; ΔE 49 ± 3 kJ/mol
  CP(C)(=O)C[C@H](O)[C@@H](O)N=O   activation energy 142 ± 3 kJ/mol; ΔE -180 ± 3 kJ/mol  ([1,5] shift of a group)
  CP(C)C/C(O)=C/O.O=NO   activation energy 186 ± 3 kJ/mol; ΔE 62 ± 3 kJ/mol
  CP(C)CC=O.[O-]/[N+](O)=C/O   activation energy 186 ± 3 kJ/mol; ΔE 132 ± 3 kJ/mol
  CP(C)C[C@H](O)[C@@H](O)ON=O   activation energy 238 ± 3 kJ/mol; ΔE -5 ± 3 kJ/mol  ([1,2] shift of a group)
  CP(C)[C@H]1ON(O)[C@H](O)[C@H]1O   activation energy 242 ± 3 kJ/mol; ΔE 35 ± 3 kJ/mol

Reactions of C=C[C@H](O)[C@H](C)O
  C[C@H]1O[C@@H]1[C@H](C)O   activation energy 285 ± 1 kJ/mol; ΔE 32 ± 1 kJ/mol
  CC(O)/C=C\CO   activation energy 291 ± 1 kJ/mol; ΔE 20 ± 1 kJ/mol  ([1,3] shift of a group)
  C[C@@H]1O[C@@H](C)C1O   activation energy 301 ± 1 kJ/mol; ΔE 29 ± 1 kJ/mol
  C[C@H]1O[C@@H](C)[C@H]1O   activation energy 301 ± 1 kJ/mol; ΔE 31 ± 1 kJ/mol
  C=CC(O)C=C.O   activation energy 305 ± 1 kJ/mol; ΔE 76 ± 1 kJ/mol  (loss of water)
  C[C@@H]1OCC[C@@H]1O   activation energy 314 ± 1 kJ/mol; ΔE -33 ± 1 kJ/mol
  C=C/C=C(\C)O.O   activation energy 332 ± 1 kJ/mol; ΔE 25 ± 1 kJ/mol  (loss of water)
  C=C.CC(O)C=O   activation energy 362 ± 1 kJ/mol; ΔE 69 ± 1 kJ/mol  (loss of ethylene)
  C.C=CC(O)C=O   activation energy 386 ± 1 kJ/mol; ΔE 56 ± 1 kJ/mol  (loss of methane)
  C=CCO.CC=O   activation energy 411 ± 1 kJ/mol; ΔE 77 ± 1 kJ/mol  (loss of acetaldehyde)

Reactions of CC(=O)NC[C@H](O)[C@@H](O)S
  CC(=O)NCC(O)C=S.O   activation energy 192 ± 3 kJ/mol; ΔE 62 ± 3 kJ/mol  (loss of water)
  CC(=O)O[C@@H](S)[C@@H](O)CN   activation energy 201 ± 3 kJ/mol; ΔE 28 ± 3 kJ/mol
  C/C(O)=N\C[C@H](O)[C@@H](O)S   activation energy 209 ± 3 kJ/mol; ΔE 63 ± 3 kJ/mol  ([1,3] hydrogen shift)
  CC(=O)NC/C(O)=C\S.O   activation energy 309 ± 3 kJ/mol; ΔE 43 ± 3 kJ/mol  (loss of water)
  CC(=O)N/C=C/C(O)S.O   activation energy 316 ± 3 kJ/mol; ΔE 66 ± 3 kJ/mol  (loss of water)
  C.O=C=NC[C@H](O)[C@@H](O)S   activation energy 376 ± 3 kJ/mol; ΔE 78 ± 3 kJ/mol  (loss of methane)

Reactions of CCCC(O)CO
  CC/C=C/CO.O   activation energy 319 ± 1 kJ/mol; ΔE 62 ± 1 kJ/mol  (loss of water)
  CCC.O=CCO   activation energy 371 ± 1 kJ/mol; ΔE 61 ± 1 kJ/mol
  C=O.CCCCO   activation energy 412 ± 1 kJ/mol; ΔE 98 ± 1 kJ/mol  (loss of formaldehyde)
  C=CO.C=O.CC   activation energy 445 ± 1 kJ/mol; ΔE 177 ± 1 kJ/mol

Reactions of OCC(O)CBr
  Br.CC(=O)CO   activation energy 231 ± 2 kJ/mol; ΔE 22 ± 2 kJ/mol  (loss of hydrogen bromide)
  Br.C=C(O)CO   activation energy 258 ± 2 kJ/mol; ΔE 76 ± 2 kJ/mol  (loss of hydrogen bromide)
  Br.O=CCCO   activation energy 268 ± 2 kJ/mol; ΔE 49 ± 2 kJ/mol  (loss of hydrogen bromide)
  Br.OCC1CO1   activation energy 273 ± 2 kJ/mol; ΔE 145 ± 2 kJ/mol  (loss of hydrogen bromide)
  OCCC(O)Br   activation energy 289 ± 2 kJ/mol; ΔE -6 ± 2 kJ/mol
  C=C(O)CBr.O   activation energy 308 ± 2 kJ/mol; ΔE 44 ± 2 kJ/mol  (loss of water)
  O.OC/C=C/Br   activation energy 311 ± 2 kJ/mol; ΔE 79 ± 2 kJ/mol  (loss of water)
  O.O/C=C/CBr   activation energy 334 ± 2 kJ/mol; ΔE 51 ± 2 kJ/mol  (loss of water)
  CO.O=CCBr   activation energy 361 ± 9 kJ/mol; ΔE 92 ± 2 kJ/mol  (loss of methanol)
  O=C(CO)CBr.[H][H]   activation energy 373 ± 2 kJ/mol; ΔE 108 ± 2 kJ/mol  (loss of hydrogen)
  CBr.O=CCO   activation energy 389 ± 2 kJ/mol; ΔE 70 ± 2 kJ/mol  (loss of bromomethane)
  O=CC(O)CBr.[H][H]   activation energy 404 ± 2 kJ/mol; ΔE 114 ± 2 kJ/mol  (loss of hydrogen)
  C=O.OCCBr   activation energy 435 ± 2 kJ/mol; ΔE 96 ± 2 kJ/mol  (loss of formaldehyde)

Reactions of CC[C@H](O)[C@@H](O)CO
  C/C=C/C(O)CO.O   activation energy 290 ± 1 kJ/mol; ΔE 63 ± 1 kJ/mol  (loss of water)
  CCC(O)/C=C/O.O   activation energy 308 ± 1 kJ/mol; ΔE 54 ± 1 kJ/mol  (loss of water)
  CC/C=C(/O)CO.O   activation energy 321 ± 1 kJ/mol; ΔE 58 ± 1 kJ/mol  (loss of water)
  C=C(O)C(O)CC.O   activation energy 335 ± 1 kJ/mol; ΔE 41 ± 1 kJ/mol  (loss of water)
  CCCO.O=CCO   activation energy 429 ± 1 kJ/mol; ΔE 83 ± 1 kJ/mol
  CCC(O)C=O.CO   activation energy 429 ± 1 kJ/mol; ΔE 79 ± 1 kJ/mol  (loss of methanol)
  C=O.CCC(O)CO   activation energy 443 ± 1 kJ/mol; ΔE 100 ± 1 kJ/mol  (loss of formaldehyde)

Reactions of OCC(O)Cc1ccncc1
  C=C1C=CN=CC1.O=CCO   activation energy 251 ± 3 kJ/mol; ΔE 191 ± 3 kJ/mol
  C=C(O)Cc1ccncc1.O   activation energy 324 ± 3 kJ/mol; ΔE 33 ± 3 kJ/mol  (loss of water)
  OC[C@H]1CC2=CC=NC[C@H]2O1   activation energy 371 ± 3 kJ/mol; ΔE 99 ± 3 kJ/mol
  Cc1ccncc1.O=CCO   activation energy 374 ± 3 kJ/mol; ΔE 59 ± 3 kJ/mol
  O[C@@H]1[C@H]2C=NCC=C2C[C@H]1O   activation energy 410 ± 4 kJ/mol; ΔE 73 ± 3 kJ/mol
  OCC(O)CC1=C=CN=CC1   activation energy 447 ± 3 kJ/mol; ΔE 310 ± 3 kJ/mol
  C=O.OCCc1ccncc1   activation energy 448 ± 3 kJ/mol; ΔE 92 ± 3 kJ/mol  (loss of formaldehyde)

Reactions of O[C@H](C[SiH3])[C@H](O)C1CCC1
  O[C@@H]1C[SiH2]O[C@@H]1C1CCC1.[H][H]   activation energy 182 ± 3 kJ/mol; ΔE -35 ± 3 kJ/mol  (loss of hydrogen)
  C[SiH3].O=CC(O)C1CCC1   activation energy 356 ± 3 kJ/mol; ΔE 49 ± 3 kJ/mol
  C1CCC1.O=CC(O)C[SiH3]   activation energy 372 ± 3 kJ/mol; ΔE 73 ± 3 kJ/mol
  O=CC1CCC1.OCC[SiH3]   activation energy 401 ± 3 kJ/mol; ΔE 80 ± 3 kJ/mol